[1,3] shift of a group, calculated barrier and reaction energy (gas phase, electronic energies; closed-shell steps only; from a machine-learned potential)

(barrier, reaction energy; kJ/mol)
- CC/C(=C\F)CF → C=C(CC)C(F)F: 258 ± 2, -32 ± 2
- O=C1C(Cl)=CC1O → O=C1C=CC1(O)Cl: 279 ± 2, -13 ± 2
- OCC1C(F)=CN1S → OC[C@@H]1N=C[C@@]1(F)S: 188 ± 9, -72 ± 2
- C=C1OP(N)CC1F → NP1CC(=O)C(F)C1: 260 ± 2, 30 ± 2
- C/N=C(\C)C(=O)C1=CON1O → C/N=C(\C)C(=O)C1=NOC1O: 231 ± 9, -159 ± 3
- NOC1=NCC1 → NN1CCC1=O: 183 ± 9, -152 ± 2